Computed reactions and their energies (gas phase, electronic energies; products apart)

Start: O=COC(O)N=O

| product | reaction energy (kcal/mol) |
|---|---|
| O=CN=O.O=CO | 12.7 ± 2.1 |
| N=O.O=COC=O | 13.5 ± 0.5 |
| OC1=NOC(O)O1 | -19.1 ± 0.5 |
| O=CONC(=O)O | -36.5 ± 0.5 |
| O=COO/N=C/O | 43.2 ± 0.5 |